Calculated barriers for different R in [R]C(CC)CN (loss of ammonia) (gas phase, electronic energies; products apart; closed-shell steps only; lowest routes found; from a machine-learned potential)

R = 4-methylphenyl: CCC(CN)c1ccc(C)cc1 → C=C(CC)c1ccc(C)cc1.N

| R | barrier (kcal/mol) | reaction energy (kcal/mol) |
|---|---|---|
| trimethylsilyl | 65.2 ± 0.7 | 10.9 ± 0.6 |
| 4-methylphenyl | 70.7 ± 0.8 | 11.4 ± 0.8 |
| 4-fluorophenyl | 71.2 ± 0.8 | 11.5 ± 0.8 |
| H | 73.7 ± 0.4 | 14.1 ± 0.3 |
| hydroxymethyl | 73.8 ± 0.5 | 14.7 ± 0.5 |